Computed reactions and their energies (electronic energies, gas phase; reactants and products apart; from a machine-learned potential)

O=C1NNN1.OC#COC=S
* OC#COC(S)OC1=NNN1, reaction energy 0.32 ± 0.03 eV
* NNNC(=O)OC#COC=S, reaction energy -1.06 ± 0.03 eV
* O=C=C(OC=S)OC1NNN1, reaction energy -0.56 ± 0.03 eV
C/C(S)=C/CBr.ClC=C=C1CN1
* Br.C=CC(C)=S.Cl/C=C/C1=NC1, reaction energy -0.26 ± 0.04 eV
* CC(=S)[C@@H](CBr)[C@H](Cl)/C=C1\CN1, reaction energy -1.87 ± 0.04 eV
* C[C@@](S)(/C=C/Br)[C@@]1(/C=C/Cl)CN1, reaction energy -1.86 ± 0.04 eV
* C=C1N[C@@H](CBr)[C@@](C)(S)/C1=C/Cl, reaction energy -3.38 ± 0.04 eV
CC1=P2(C#N)NC12.S=NC1C=C1S
* CC1=P2(C(=N)C3C(S)=C3N=S)NC12, reaction energy -0.50 ± 0.10 eV
* CC1=P2(/C=N/C3C(S)=C3N=S)NC12, reaction energy -0.08 ± 0.10 eV
O=C1CSNC(Br)=N1
* C=S.N=C(Br)N=C=O, reaction energy 0.97 ± 0.02 eV
* N=C(Br)/N=C(/O)C=S, reaction energy 0.49 ± 0.02 eV
* [O-]C1=NC(Br)=N[SH+]C1, reaction energy 1.25 ± 0.02 eV
* N=C(Br)NC(=O)C=S, reaction energy -0.03 ± 0.02 eV